Computed reactions, easiest found (electronic energies, gas phase; products apart; closed-shell steps only; machine-learned potential)

Reactions of CCCN/C(=C\O)PN
  CCC[NH2+]/C(=C\[O-])PN   activation energy 12.7 ± 0.6 kcal/mol, ΔE = 9.9 ± 0.6 kcal/mol  ([1,4] hydrogen shift)
  CCCN/C(CO)=P\N   activation energy 45.7 ± 0.7 kcal/mol, ΔE = -0.5 ± 0.6 kcal/mol  ([1,3] hydrogen shift)
  CCC[NH2+]/C(=C\O)[P-]N   activation energy 54.9 ± 0.6 kcal/mol, ΔE = 34.9 ± 0.7 kcal/mol  ([1,3] hydrogen shift)
  CCCNC(CO)=[PH]=N   activation energy 54.9 ± 0.7 kcal/mol, ΔE = 26.4 ± 0.6 kcal/mol  ([1,4] hydrogen shift)
  CCCN[C@@H]1[C@@H](O)P1N   activation energy 59.1 ± 0.6 kcal/mol, ΔE = 6.6 ± 0.6 kcal/mol
  C=CC.N=C(CO)PN   activation energy 60.3 ± 0.7 kcal/mol, ΔE = 16.7 ± 0.6 kcal/mol  (loss of propene)


Reactions of COC1(C)C=CCCO1
  C=O.CC1=CCCCO1   activation energy 49.6 ± 0.4 kcal/mol, ΔE = 12.3 ± 0.4 kcal/mol  (loss of formaldehyde)
  C=C1C=CCCO1.CO   activation energy 62.2 ± 0.4 kcal/mol, ΔE = 19.0 ± 0.4 kcal/mol  (loss of methanol)
  C=C/C=C\C(C)(O)OC   activation energy 74.0 ± 0.4 kcal/mol, ΔE = 9.4 ± 0.4 kcal/mol
  CO/C(C)=C/CCC=O   activation energy 74.1 ± 0.4 kcal/mol, ΔE = 5.7 ± 0.4 kcal/mol
  C.COC1=CC=CCO1   activation energy 79.1 ± 0.4 kcal/mol, ΔE = 18.8 ± 0.4 kcal/mol  (loss of methane)
  COCC/C=C\C(C)=O   activation energy 79.6 ± 0.4 kcal/mol, ΔE = 4.9 ± 0.4 kcal/mol


Reactions of CC1CC(=O)[SiH2]N1C
  CC(CC=O)[N+](C)=[SiH-]   activation energy 51.0 ± 0.6 kcal/mol, ΔE = 23.9 ± 0.6 kcal/mol
  C=C(C)N(C)[SiH2]C=O   activation energy 61.3 ± 0.6 kcal/mol, ΔE = 16.9 ± 0.6 kcal/mol
  C[C@@H]1[C@@H](C=O)[SiH2]N1C   activation energy 64.6 ± 0.6 kcal/mol, ΔE = 8.6 ± 0.6 kcal/mol
  C=CN(C)[SiH2]C(=C)O   activation energy 66.6 ± 0.6 kcal/mol, ΔE = 15.5 ± 0.6 kcal/mol
  CC1C=C(O)[SiH2]N1C   activation energy 68.7 ± 0.6 kcal/mol, ΔE = 3.0 ± 0.6 kcal/mol  ([1,3] hydrogen shift)
  CC1CC(O)=[SiH]N1C   activation energy 74.8 ± 0.6 kcal/mol, ΔE = 36.1 ± 0.6 kcal/mol  ([1,3] hydrogen shift)
  C=N[SiH2]C(=O)CCC   activation energy 84.1 ± 2.1 kcal/mol, ΔE = 12.3 ± 0.6 kcal/mol
  CN1[SiH2][C@]2(O)C[C@H]1C2   activation energy 96.1 ± 0.6 kcal/mol, ΔE = 23.3 ± 0.6 kcal/mol


Reactions of C/N=C(\C(C)=S)[C@@H](O)[C@@H](C)S
  C=N/C(=C(/C)S)[C@@H](O)[C@@H](C)S   activation energy 32.7 ± 0.8 kcal/mol, ΔE = 4.9 ± 0.8 kcal/mol  ([1,5] hydrogen shift)
  C/N=C1/[C@H]([C@@H](C)S)O[C@@]1(C)S   activation energy 41.7 ± 0.8 kcal/mol, ΔE = 7.8 ± 0.8 kcal/mol
  C/N=C1/[C@@H](O)[C@@H](C)SS[C@@H]1C   activation energy 47.7 ± 2.1 kcal/mol, ΔE = -19.2 ± 0.8 kcal/mol
  CN[C@]1(C(C)=S)O[C@H]1[C@@H](C)S   activation energy 48.1 ± 0.8 kcal/mol, ΔE = 15.8 ± 0.8 kcal/mol
  C=N[C@@]1([C@@H](O)[C@@H](C)S)S[C@@H]1C   activation energy 53.0 ± 0.8 kcal/mol, ΔE = 1.2 ± 0.8 kcal/mol
  C/N=C1\[C@H](C)SS[C@H](C)[C@@H]1O   activation energy 53.4 ± 2.1 kcal/mol, ΔE = -18.5 ± 0.8 kcal/mol
  C=CC(O)/C(=N/C)C(C)=S.S   activation energy 77.8 ± 2.2 kcal/mol, ΔE = 23.1 ± 0.8 kcal/mol  (loss of hydrogen sulfide)


Reactions of C=CC/C(C=S)=C(\C)S
  C=CC/C(=C/S)C(C)=S   activation energy 3.5 ± 0.6 kcal/mol, ΔE = 0.0 ± 0.6 kcal/mol  ([1,5] hydrogen shift)
  C.C=CCC(=C=S)C=S   activation energy 98.6 ± 0.7 kcal/mol, ΔE = 20.0 ± 0.6 kcal/mol  (loss of methane)


Reactions of CPCN(C)C#CN
  CN1[C]C(N)P(C)C1   activation energy 28.0 ± 0.6 kcal/mol, ΔE = -15.5 ± 0.6 kcal/mol
  C=PC.CNC#CN   activation energy 53.5 ± 0.6 kcal/mol, ΔE = 19.4 ± 0.6 kcal/mol
  CPCN(C)[C]C=N   activation energy 70.2 ± 0.6 kcal/mol, ΔE = 6.0 ± 0.6 kcal/mol  ([1,2] hydrogen shift)


Reactions of C=C(S)C(F)(F)Br
  FC(F)=C(S)CBr   activation energy 48.4 ± 0.5 kcal/mol, ΔE = 1.9 ± 0.5 kcal/mol  ([1,3] shift of a group)
  CC(=S)C(F)(F)Br   activation energy 59.1 ± 0.5 kcal/mol, ΔE = -2.3 ± 0.5 kcal/mol  ([1,3] hydrogen shift)
  FC1(F)CC1(S)Br   activation energy 62.6 ± 0.5 kcal/mol, ΔE = 15.1 ± 0.5 kcal/mol
  FC/C(S)=C(/F)Br   activation energy 75.0 ± 0.5 kcal/mol, ΔE = 8.9 ± 0.5 kcal/mol  ([1,3] shift of a group)
  F[C@]1(Br)C[C@@]1(F)S   activation energy 80.2 ± 0.5 kcal/mol, ΔE = 20.7 ± 0.5 kcal/mol
  C=C(F)C(F)(S)Br   activation energy 97.4 ± 0.5 kcal/mol, ΔE = 9.4 ± 0.5 kcal/mol


Reactions of CCC1(ON)CCCC1
  CC=C1CCCC1.NO   activation energy 63.0 ± 0.6 kcal/mol, ΔE = 18.1 ± 0.6 kcal/mol
  CCC1([NH2+][O-])CCCC1   activation energy 63.4 ± 2.1 kcal/mol, ΔE = 15.3 ± 0.6 kcal/mol  ([1,2] shift of a group)
  CCC1=CCCC1.NO   activation energy 65.8 ± 0.6 kcal/mol, ΔE = 16.5 ± 0.6 kcal/mol
  CCC1CCCC1=O.N   activation energy 70.0 ± 2.1 kcal/mol, ΔE = -36.5 ± 0.6 kcal/mol  (loss of ammonia)
  C/C=C(\CCCC)ON   activation energy 110.2 ± 0.6 kcal/mol, ΔE = 15.6 ± 0.6 kcal/mol


Reactions of C=C=C(C)CO
  C=O.CC#CC   activation energy 42.0 ± 0.3 kcal/mol, ΔE = 16.5 ± 0.2 kcal/mol  (loss of formaldehyde)
  C=C(C)C(=C)O   activation energy 66.0 ± 0.3 kcal/mol, ΔE = -20.0 ± 0.2 kcal/mol  ([1,3] shift of a group)
  C=CC1(C)CO1   activation energy 69.4 ± 0.3 kcal/mol, ΔE = -2.4 ± 0.3 kcal/mol
  C=CC(=C)CO   activation energy 72.3 ± 0.3 kcal/mol, ΔE = -11.9 ± 0.2 kcal/mol  ([1,3] hydrogen shift)
  C#CC(=C)C.O   activation energy 73.0 ± 0.2 kcal/mol, ΔE = 10.7 ± 0.2 kcal/mol  (loss of water)
  C=C=CC.C=O   activation energy 86.7 ± 0.3 kcal/mol, ΔE = 20.6 ± 0.2 kcal/mol  (loss of formaldehyde)
  C=C=C(C)C=O.[H][H]   activation energy 94.2 ± 0.3 kcal/mol, ΔE = 19.9 ± 0.2 kcal/mol  (loss of hydrogen)


Reactions of CSC1(C)CC(=O)O1
  C=C(C)SC.O=C=O   activation energy 27.8 ± 0.6 kcal/mol, ΔE = -12.0 ± 0.6 kcal/mol  (retro-[2+2] cycloaddition)
  CSC(=O)CC(C)=O   activation energy 52.3 ± 0.6 kcal/mol, ΔE = -7.4 ± 0.6 kcal/mol
  C=C=O.CSC(C)=O   activation energy 53.2 ± 0.6 kcal/mol, ΔE = 18.6 ± 0.6 kcal/mol  (retro-[2+2] cycloaddition)
  C=C1CC(=O)O1.CS   activation energy 75.1 ± 0.6 kcal/mol, ΔE = 28.1 ± 0.6 kcal/mol  (loss of methanethiol)


Reactions of C[C@@H]1[C@@H](O)[C@]1(C)CO
  C/C(=C\O)C(C)CO   activation energy 64.3 ± 0.4 kcal/mol, ΔE = -11.6 ± 0.3 kcal/mol
  CCC(C)(C=O)CO   activation energy 70.2 ± 0.3 kcal/mol, ΔE = -19.9 ± 0.3 kcal/mol
  CC1=CC1(C)CO.O   activation energy 83.5 ± 0.3 kcal/mol, ΔE = 32.5 ± 0.3 kcal/mol  (loss of water)


Reactions of CCC1=C(F)C=CN(CN)C1
  C=N.CCC1=C(F)CC=NC1   activation energy 52.2 ± 0.8 kcal/mol, ΔE = 20.0 ± 0.8 kcal/mol
  CCC1=CN(CN)CC=C1F   activation energy 56.6 ± 0.8 kcal/mol, ΔE = 2.3 ± 0.8 kcal/mol  ([1,5] hydrogen shift)
  CCC1(CN)CN=CC=C1F   activation energy 56.8 ± 0.8 kcal/mol, ΔE = -2.6 ± 0.8 kcal/mol  ([1,5] shift of a group)
  CC[C@@H]1CN2CN[C@H]2C=C1F   activation energy 65.6 ± 0.8 kcal/mol, ΔE = 17.4 ± 0.8 kcal/mol
  CCC1=C=C=CN(CN)C1.F   activation energy 103.0 ± 0.8 kcal/mol, ΔE = 81.1 ± 0.8 kcal/mol  (loss of hydrogen fluoride)